Substitution at carbon, calculated (electronic energies, gas phase; relative to the pair in contact; products in contact; closed-shell steps only; machine-learned potential, ±3 kJ/mol)

reaction energy in kJ/mol
FC(F)(F)/C=C/CCl.[F-] → FC/C=C/C(F)(F)F.[Cl-]: -109
CC(=O)[O-].OC/C=C/CCl → CC(=O)OC/C=C/CO.[Cl-]: -72
C=C[O-].OC/C=C/CCl → C=COC/C=C/CO.[Cl-]: -122
CC(C)/C=C/CCl.C[O-] → COC/C=C/C(C)C.[Cl-]: -191
CC(=O)[O-].Cl/C=C/CCl → CC(=O)OC/C=C/Cl.[Cl-]: -34
C=CCCl.O=P([O-])(O)O → C=CCOP(=O)(O)O.[Cl-]: -80
CC#C/C=C\CCl.CC(=O)[O-] → CC(=O)O/C=C/CCl.[C-]#CC: 211
CC#C/C=C/CCl.C[O-] → CC#C/C=C/COC.[Cl-]: -170
Fc1ccc(/C=C/CCl)cc1.[Br-] → Fc1ccc(/C=C/CBr)cc1.[Cl-]: 26
ClC/C=C/Cc1ccccc1.[Br-] → BrC/C=C/Cc1ccccc1.[Cl-]: 38